Computed reactions, easiest found (gas phase, no zero-point energy; reactants and products apart; ±0.8 kcal/mol)

From CC(C)COS(C)(=O)=O
* C=C(C)C.CS(=O)(=O)O, activation energy 46.0 kcal/mol   ΔE = +14.3 kcal/mol
* C=S(=O)(O)OCC(C)C, activation energy 68.0 kcal/mol   ΔE = +48.5 kcal/mol  ([1,3] hydrogen shift)

* * *

From C=C(F)/C=N/C.C=NCC1CN1
* C=C(F)[C@@H](C/N=C/[C@H]1CN1)NC, activation energy 29.3 kcal/mol   ΔE = -20.6 kcal/mol  (addition)
* C/N=C/[C@@H](F)CC/N=C/[C@@H]1CN1, activation energy 29.5 kcal/mol   ΔE = -29.4 kcal/mol  (addition)
* CN=C=C(F)CCNCC1CN1, activation energy 47.8 kcal/mol   ΔE = -5.5 kcal/mol  (addition)
* C=NC[C@@H]1CN1[C@](C)(F)/C=N/C, activation energy 74.5 kcal/mol   ΔE = -27.3 kcal/mol  (addition)

* * *

From CNC.CS(=O)(=O)OCc1ccc(Cl)cc1
* CN(C)S(C)(=O)(O)OCc1ccc(Cl)cc1, activation energy 50.9 kcal/mol   ΔE = +45.5 kcal/mol  (addition)